Loss of ketene, calculated (gas phase, no zero-point energy; relative to separate molecules; closed-shell steps only; from a machine-learned potential, ±0.7 kcal/mol)

(barrier; kcal/mol)
CC(=O)C/C=C/c1ccncc1 | C/C=C/c1ccncc1.C=C=O | 92
C#CC/C=C/NC(C)=O | C#CCCC=N.C=C=O | 70
CC(=O)C/C=C/S(C)=O | C=C=O.C=CCS(C)=O | 70
CC(=O)O/C=C/c1ccco1 | C=C=O.O/C=C/c1ccco1 | 73
C=CNC(C)=O | C=C=O.CC=N | 68
CC(=O)C/C=C/c1ccncc1 | C=C=O.C=CCc1ccncc1 | 72
CC(=O)N/C=C\C(N)=O | C=C=O.N=CCC(N)=O | 83
CC(=O)OC(CN)C[Si](C)(C)C | C=C=O.C[Si](C)(C)CC(O)CN | 75
NCC(CC=O)C1CCC1 | C=C=O.NCCC1CCC1 | 83
C=CNC(C)=O.O=[N+]([O-])O | C=C=O.C=CN.O=[N+]([O-])O | 37
C#COC(C)Br | C=C=O.C=CBr | 36
CC(=O)N/C=C/OC(F)(F)F | C=C=O.N/C=C/OC(F)(F)F | 80